Calculated reactions, lowest barriers found (electronic energies, gas phase; products apart; ±3 kJ/mol)

C=C(C=S)/C(C)=C1/CN1

| product | barrier (kJ/mol) | reaction energy (kJ/mol) | kind |
|---|---|---|---|
| C/C(C=S)=C(/C)C1=NC1 | 133 | -36 | [1,5] hydrogen shift |
| C=C1NCC(C=S)=C1C | 151 | -189 | [1,5] shift of a group |
| C=[NH+]/[C-]=C(/C)C(=C)C=S | 216 | +117 | ring opening |
| C=C(C=S)C(C)=C=NC | 225 | -55 |  |
| C=C(C=S)[C@@]1(C)[C@@H]2CN21 | 284 | +32 |  |
| C/C(C=S)=C(\C)C1=CN1 | 358 | +94 | [1,5] hydrogen shift |


B[SiH2]/C(O)=C(/C)CC

| product | barrier (kJ/mol) | reaction energy (kJ/mol) | kind |
|---|---|---|---|
| [BH3-][SiH2]C(=[OH+])/C(C)=C/C | 116 | +77 | [1,5] hydrogen shift |
| [BH3-][SiH2]C(=[OH+])/C(C)=C\C | 136 | +76 | [1,5] hydrogen shift |
| B[SiH]=C=C(C)CC.O | 264 | +117 | loss of water |


NCCC1OC(F)=C=CS1

| product | barrier (kJ/mol) | reaction energy (kJ/mol) | kind |
|---|---|---|---|
| NCC/C=[S+]/C=C=C([O-])F | 58 | +56 | ring opening |
| NCC/C=[S+]\C=C=C([O-])F | 65 | +50 | ring opening |
| FC#CC=S.NCCC=O | 178 | +107 | retro-[4+2] cycloaddition |
| C=C=C(F)OC(=S)CCN | 222 | -28 |  |
| N[C@@H]1C[C@@H]2O[C@@]1(F)C=CS2 | 274 | -231 |  |


COC(=O)CC(N)C(=O)O

| product | barrier (kJ/mol) | reaction energy (kJ/mol) | kind |
|---|---|---|---|
| CO[C@@]1(O)C[C@@H](N)C(=O)O1 | 183 | +52 |  |
| COC1=CC(N)C(O)(O)O1 | 240 | +130 |  |
| COC1(O)CC(N)=C(O)O1 | 247 | +148 |  |
| CO[C@@]1(O)C[C@H](C(=O)O)N1 | 272 | +121 |  |
| COC(=O)CC=N.O.[C-]#[O+] | 320 | +147 |  |
| COC(=O)CCN.O=C=O | 324 | -16 | loss of carbon dioxide |
| COC(=O)CC(N)=C(O)O | 339 | +85 | [1,3] hydrogen shift |
| COC(=O)CC(N)=C=O.O | 345 | +181 | loss of water |